Easiest reactions found, calculated (gas phase, electronic energies; reactants and products apart; from a machine-learned potential)

reaction, reaction energy, barrier (eV)
C=C1N(CCl)NC1(N)N>>C=C(C(=N)N)N(N)CCl  -0.47 ± 0.03  1.80 ± 0.03
C=C1N(CCl)NC1(N)N>>C=C1C(N)=NN1CCl.N  0.49 ± 0.03  2.60 ± 0.03
C=C1N(CCl)NC1(N)N>>C[C-](C(=N)N)[N+](=N)CCl  0.07 ± 0.03  2.82 ± 0.03
C=C1N(CCl)NC1(N)N>>C=C(/N=C/Cl)C(N)(N)N  -1.09 ± 0.03  3.06 ± 0.03
C=C1N(CCl)NC1(N)N>>CC12N(CCl)N1C2(N)N  0.83 ± 0.03  3.74 ± 0.03
C=COCC(=C)C>>C=C(C)CCC=O  -0.73 ± 0.01  1.40 ± 0.01
C=COCC(=C)C>>C=C(C)C.C=C=O  0.15 ± 0.01  2.24 ± 0.01
C=COCC(=C)C>>C=C1COC(C)C1  -0.69 ± 0.01  2.29 ± 0.02
C=COCC(=C)C>>C=C(C)[CH-]/[O+]=C\C  1.60 ± 0.01  2.46 ± 0.01
C=COCC(=C)C>>CC1=COCCC1  -0.94 ± 0.01  3.09 ± 0.01
C=COCC(=C)C>>CC1(C)C=COC1  -0.77 ± 0.01  3.91 ± 0.01
N#CCC=N.O=C=C1CC1O>>N=CCC(=N)C(=O)C1=C(O)C1  -0.37 ± 0.03  2.09 ± 0.03
N#CCC=N.O=C=C1CC1O>>N#CC/C=N/C(=O)[C@@H]1C[C@H]1O  -1.87 ± 0.03  2.13 ± 0.03
C=C(C#N)CO/C=C\P(C)C>>C=C(C#N)CC(C=O)P(C)C  -0.83 ± 0.03  1.32 ± 0.03
CCCCBN.SN1CCCN1>>CCCCB(N)N1CCCN1.S  -1.65 ± 0.04  1.70 ± 0.04
C/C=N/C(Cl)C(C)=S>>C/C(S)=C\Cl.CC#N  0.09 ± 0.02  1.71 ± 0.02
C/C=N/C(Cl)C(C)=S>>C=C1S[C@@H](C)N[C@H]1Cl  -0.45 ± 0.03  1.99 ± 0.02
C/C=N/C(Cl)C(C)=S>>C[C@@H]1N=C(Cl)[C@H](C)S1  -0.88 ± 0.02  2.07 ± 0.02
C/C=N/C(Cl)C(C)=S>>C/C=N/C(Cl)=C(/C)S  -0.20 ± 0.02  2.65 ± 0.02
C=C(CO/C=C/c1ccccc1)N(C)C>>C=C(CC(C=O)c1ccccc1)N(C)C  -0.73 ± 0.05  1.47 ± 0.05
C=C(CO/C=C/C=O)C(C)(C)C>>C=C(CC(C=O)C=O)C(C)(C)C  -0.37 ± 0.02  1.50 ± 0.02